Addition: 15 computed examples (gas phase, no zero-point energy; relative to the pair in contact; from a machine-learned potential)

barrier in kcal/mol
- C=C=CCO.[CH2-]C#N → [CH2-]/C(=C/CO)CC#N: 12.8 ± 0.6
- C=C=CN.[CH2-]C#N → C=[C-]C(N)CC#N: 15.4 ± 0.5
- C=C=Cc1ccccc1.C[O-] → C=[C-]C(OC)c1ccccc1: 17.2 ± 0.5
- C#CCC=C=C.[CH2-]C#N → [CH-]=C(CC#N)CC=C=C: 12.1 ± 0.6
- C=C=CC(C)C.C[O-] → C=[C-]C(OC)C(C)C: 12.4 ± 0.4
- C#CCC=C=C.O=N[O-] → C=C=CC/[C-]=C\ON=O: 27.0 ± 0.6
- C=C=COC(F)(F)F.[CH2-]C#N → N#CCC/[C-]=C/OC(F)(F)F: 3.3 ± 0.8
- C=C=COC.O=N[O-] → CO/C=[C-]\CON=O: 32.6 ± 0.6
- C=C=CBr.CC#[O+] → C#CC(Br)C(C)=[OH+]: 13.7 ± 0.5
- C=C=CC#N.O=[N+]=O → N#CC#CC[N+](=O)O: 8.6 ± 0.6
- C=C=COC(C)=O.[C-]#N → C=[C-]C(C#N)OC(C)=O: 16.5 ± 0.6
- C=C=COC(C)=O.[C-]#N → [CH2-]/C(C#N)=C/OC(C)=O: 17.9 ± 0.6
- C=C=CSC.C=[NH2+] → C=C=C[S+](C)CN: 4.8 ± 0.5
- C=C=CC(F)F.[Cl-] → [CH2-]/C(Cl)=C/C(F)F: 18.6 ± 0.5
- C=C=CCC#N.C=[NH2+] → C=[NH+]C(=C)CCC#N: 28.8 ± 0.6